Computed reactions, easiest found (gas phase, electronic energies; relative to the pair in contact; products in contact; ±3 kJ/mol)

**CC(=O)OC(=O)CN.[NH4+]**

| product | reaction energy (kJ/mol) | barrier (kJ/mol) |
|---|---|---|
| CC(=O)OC(=O)C[NH3+].N | 24 | 26 |